Calculated reactions, lowest barriers found (gas phase, no zero-point energy; relative to the pair in contact; products in contact; from a machine-learned potential, ±0.6 kcal/mol)

**Brc1ccc[nH]1.[Cl-]**

| product | reaction energy (kcal/mol) | barrier (kcal/mol) |
|---|---|---|
| Clc1ccc[nH]1.[Br-] | -5.9 | 51.5 |
| N=C=C/C=C\Cl.[Br-] | 37.1 | 94.8 |